Addition, calculated barrier (electronic energies, gas phase; relative to separate molecules; closed-shell steps only; from a machine-learned potential)

(barrier; kJ/mol)
BO.CC(=O)C(C)=C=O → C/C(C=O)=C(\C)OBO: -2 ± 3
CBC.CC(=C=O)C(=O)O → CB(C)O/C=C(/C)C(=O)O: 40 ± 3
CC(Cl)=C=O.N → C/C(Cl)=C(\N)O: 83 ± 2
C=P.COC(=O)CC=C=O → COC(=O)/C=C/C(=O)PC: 88 ± 3
CC(=C=O)C(C)C.NN → C/C(=C(\O)NN)C(C)C: 92 ± 3
COc1ccc(C(C)=C=O)cc1.[SiH4] → COc1ccc(/C(C)=C/O[SiH3])cc1: 113 ± 4
CC=C=O.[SiH4] → CC([SiH3])C=O: 116 ± 1
CC(N)=C=O.F → CC(N)C(=O)F: 119 ± 2
Br.C#CCC(C)=C=O → C=C(Br)CC(C)=C=O: 144 ± 2
C1=CCC=C1.CC(C)(C)CC=C=O → CC(C)(C)C/C=C(/O)C1C=CC=C1: 147 ± 2
C=CO.O=C=CCCO → C=CO/C(O)=C/CCO: 149 ± 2
CC(=C=O)CO.COO → COOC(=O)C(C)CO: 150 ± 2
CC(=C=O)C(F)F.Cl → C/C(=C(/O)Cl)C(F)F: 163 ± 2
NCCC=C=O.c1cc[nH]c1 → NCCCC(=O)C1C=CN=C1: 174 ± 3
CC(=O)O.NCCC=C=O → C=C(O)OC(=O)CCCN: 179 ± 3
B.CS(=O)CC=C=O → [BH3-]O[C]/C=C\[S+](C)O: 184 ± 2
CC(=C=O)N(C)C.O=CO → C=C(C(=O)OCO)N(C)C: 200 ± 3
C=CO.O=C=CCO → O=CCC(C=O)CO: 200 ± 2
CC(=C=O)C1CO1.P → C[C@H](C(=O)P)[C@@H]1CO1: 201 ± 2
CC(=C=O)C1CC1.O=CO → C=C(C(=O)C(O)O)C1CC1: 202 ± 2
COCC(C)=C=O.P → COCC(C)C(=O)P: 207 ± 2
O=C=CCCF.c1ccoc1 → O=C(CCCF)c1ccco1: 220 ± 3
C=CC/N=C/C.CC(O)(S)CO → C/C=N/CCCSC(C)(O)CO: 230 ± 4
CC=C=O.CCO → C[C@@H](C=O)[C@H](C)O: 231 ± 1
C=C(C)C(C)=C=O.c1ccncc1 → C=C(C)C(C)(C=O)c1ccccn1: 309 ± 9